Loss of nitrogen, calculated (gas phase, electronic energies; products apart; ±0.7 kcal/mol)

barrier, reaction energy in kcal/mol
[N-]=[N+]=NC(=O)CCC1CC1>>N#N.O=C=NCCC1CC1  27.6  -53.1
[N-]=[N+]=NC(=O)CCBr>>N#N.O=C=NCCBr  27.7  -53.1
[N-]=[N+]=NC(=O)CCCN>>N#N.NCCCN=C=O  28.6  -51.8
[N-]=[N+]=NC(=O)CC[N+](=O)[O-]>>N#N.O=C=NCC[N+](=O)[O-]  29.5  -51.5